Calculated reactions, lowest barriers found (gas phase, no zero-point energy; closed-shell steps only)

C[C@@H]1C[C@@H]([SiH3])C1
1. CC(C)/C=C\[SiH3]; ΔE -23 ± 2 kJ/mol, Ea = 311 ± 9 kJ/mol
2. C=CCC(C)[SiH3]; ΔE -8 ± 2 kJ/mol, Ea = 406 ± 2 kJ/mol